Computed activation energies (gas phase, no zero-point energy; closed-shell steps only; machine-learned potential)

Start: C[Si](C)(C)C1CCCC1=O
* C[Si](C)(C)C1CCC=C1O, activation energy 311 ± 3 kJ/mol  ([1,3] hydrogen shift)
* C[Si](C)(C)[C@@]12CCC[C@@H]1O2, activation energy 336 ± 9 kJ/mol
* CCCC(=C=O)[Si](C)(C)C, activation energy 351 ± 3 kJ/mol
* C[Si](C)(C)CCCC=C=O, activation energy 354 ± 3 kJ/mol
* C=CCC(C=O)[Si](C)(C)C, activation energy 368 ± 9 kJ/mol
* C=CC(C(C)=O)[Si](C)(C)C, activation energy 375 ± 9 kJ/mol
* C[Si](C)(C)/C=C/CCC=O, activation energy 378 ± 3 kJ/mol
* C=C(C(=O)CC)[Si](C)(C)C, activation energy 442 ± 3 kJ/mol


Start: CCC1CCCC1=O
* C=C.OC1=CCCC1, activation energy 264 ± 1 kJ/mol  (loss of ethylene)
* CCC1CCC=C1O, activation energy 315 ± 1 kJ/mol  ([1,3] hydrogen shift)
* CCC1=C(O)CCC1, activation energy 324 ± 1 kJ/mol  ([1,3] hydrogen shift)
* C[C@@H]1[C@@H]2CCC[C@]12O, activation energy 349 ± 1 kJ/mol
* CCCC(=C=O)CC, activation energy 351 ± 1 kJ/mol
* CCCCCC=C=O, activation energy 360 ± 1 kJ/mol
* CC/C=C/CCC=O, activation energy 373 ± 2 kJ/mol
* C=CCC(C=O)CC, activation energy 374 ± 2 kJ/mol
* C=CC/C(O)=C/CC, activation energy 384 ± 8 kJ/mol
* C=CC/C(O)=C\CC, activation energy 389 ± 8 kJ/mol
* C=CC(CC)C(=C)O, activation energy 393 ± 8 kJ/mol
* CC[C@@H]1[C@H]2CC[C@@]12O, activation energy 414 ± 9 kJ/mol


Start: CS[C@@H]1CC[C@@H](N)C1=O
* C=S.NC1CCC=C1O, activation energy 199 ± 3 kJ/mol
* CSC1CC=CC1=O.N, activation energy 306 ± 3 kJ/mol  (loss of ammonia)
* C=CC(SC)C(=O)CN, activation energy 323 ± 3 kJ/mol
* CSC1=C(O)C(N)CC1, activation energy 334 ± 3 kJ/mol  ([1,3] hydrogen shift)
* CSCCCC=N.[C-]#[O+], activation energy 372 ± 3 kJ/mol  (loss of carbon monoxide)


Start: COCC1CCCC1=O
* C=C1CCCC1=O.CO, activation energy 245 ± 2 kJ/mol  (loss of methanol)
* CO/C=C/CCCC=O, activation energy 299 ± 2 kJ/mol
* COCC1CCC=C1O, activation energy 319 ± 2 kJ/mol  ([1,3] hydrogen shift)
* COCC1=C(O)CCC1, activation energy 320 ± 2 kJ/mol  ([1,3] hydrogen shift)
* O[C@@]12CCC[C@@H]1COC2, activation energy 344 ± 2 kJ/mol
* CCCC(=C=O)COC, activation energy 358 ± 2 kJ/mol
* COCCCCC=C=O, activation energy 360 ± 2 kJ/mol
* C=O.CC1CCCC1=O, activation energy 374 ± 9 kJ/mol  (loss of formaldehyde)
* COC/C=C/CCC=O, activation energy 375 ± 2 kJ/mol
* C=CCC(C=O)COC, activation energy 383 ± 2 kJ/mol
* COC/C=C\CCC=O, activation energy 393 ± 2 kJ/mol
* C=CC(COC)C(=C)O, activation energy 393 ± 8 kJ/mol
* C=CC/C(O)=C/COC, activation energy 399 ± 8 kJ/mol


Start: C#CC[C@@H]1CC[C@@H](CC#C)C1=O
* C#CCC1CCC=C1OC=C=C, activation energy 234 ± 2 kJ/mol  ([3,3] sigmatropic shift)
* C#C/C=C/CCC(C=O)CC#C, activation energy 347 ± 2 kJ/mol
* C#CCC1CCC2=C1OC=CC2, activation energy 365 ± 2 kJ/mol
* C#C/C=C/C(=O)C(CC)CC#C, activation energy 448 ± 2 kJ/mol


Start: O=C1CCCC1c1ccc(F)cc1
* CCCC(=C=O)c1ccc(F)cc1, activation energy 327 ± 4 kJ/mol
* FC1=C[C@@H]2O[C@H]3CCCC3=C2C=C1, activation energy 328 ± 4 kJ/mol
* O=C[C@@H]1CC[C@@H]1c1ccc(F)cc1, activation energy 351 ± 9 kJ/mol
* C=CC(C(C)=O)c1ccc(F)cc1, activation energy 381 ± 9 kJ/mol
* FC1=C[C@@H]2OC3=C(CCC3)[C@H]2C=C1, activation energy 385 ± 9 kJ/mol
* O=C1CCCC1C1=CCC(F)=C=C1, activation energy 453 ± 4 kJ/mol


Start: O=C1[C@@H](CF)CC[C@@H]1CF
* C=C1CCC(CF)C1=O.F, activation energy 247 ± 3 kJ/mol  (loss of hydrogen fluoride)
* C=CCCC(CF)C(=O)F, activation energy 249 ± 3 kJ/mol
* OC1=C(CF)CCC1CF, activation energy 320 ± 3 kJ/mol  ([1,3] hydrogen shift)
* O=C=C(CF)CCCCF, activation energy 368 ± 3 kJ/mol


Start: CC(=O)[C@@H]1CC[C@H]([C@H]2CO2)C1=O
* CC(=O)[C@@H]1CC[C@H](CC=O)C1=O, activation energy 256 ± 9 kJ/mol